Computed reactions, easiest found (gas phase, electronic energies; from a machine-learned potential, ±4 kJ/mol)

reaction, barrier, reaction energy (kJ/mol)
[N-]=[N+]=CC/C=C/CCc1ccccc1>>C1=NN2[C@@H](C1)[C@@H]2CCc1ccccc1  100  -23